Lowest calculated barriers found (gas phase, no zero-point energy; reactants and products apart; ±0.8 kcal/mol)

reaction, reaction energy, barrier (kcal/mol)
Br.COC(=O)/C=C\C=O>>COC(O)(Br)/C=C\C=O,+7.5,19.6
Br.COC(=O)/C=C\C=O>>COC(=O)/C=C\C(O)Br,-14.5,20.5
Br.COC(=O)/C=C\C=O>>CO/C(O)=C\C(Br)C=O,+5.6,30.4
Br.COC(=O)/C=C\C=O>>CO.O=C/C=C\C(=O)Br,+17.0,31.9
Br.COC(=O)/C=C\C=O>>COC(=O)C(Br)CC=O,-16.3,42.7
Br.COC(=O)/C=C\c1ccc(C)cc1>>COC(O)(Br)/C=C\c1ccc(C)cc1,+7.7,17.0
Br.COC(=O)/C=C\c1ccc(C)cc1>>COC(=O)C/C=C1/C=CC(C)=CC1Br,+5.9,25.3
Br.COC(=O)/C=C\c1cccs1>>COC(O)(Br)/C=C\c1cccs1,+5.9,15.7
Br.COC(=O)/C=C\c1cccs1>>COC(=O)/C=C\C1=CC(Br)CS1,+0.5,27.8
Br.COC(=O)/C=C\c1cccs1>>COC(=O)CC(Br)c1cccs1,-18.1,28.2
Br.COC(=O)/C=C\c1cccs1>>COC(=O)/C=C\[C@H]1C=C[C@H](Br)S1,+3.2,31.9
Br.COC(=O)/C=C\c1cccs1>>COC(=O)/C=C\C1=CCC(Br)S1,+2.2,35.4
Br.COC(=O)/C=C\c1cccs1>>COC(=O)/C=C\C1=CC[CH-][S+]1Br,+23.7,39.5